Calculated relative energies of isomers, kJ/mol (gas phase, no zero-point energy; best shapes found; machine-learned potential, ±3 kJ/mol)

BC(CCl)COC < BC(CCCl)OC < [BH3-]C(/C=[O+]/C)CCl
0, 1, 60

---

CCC(CC)[C@H]1S[C@@H]1S < C/C=C(/CC)CC(S)S < CCC(=CC(S)S)CC
0, 10, 11

---

CC1=CC(SP)SC1 < CC1(SP)C=CSC1 < C/C(=C/C=S)CSP < C=C(C)C(C=S)SP
0, 8, 66, 92

---

CC(=O)C1CC(N)=CN1 < C[C@H]1O[C@]2(N)C=N[C@H]1C2 < C=C1O[C@]2(N)CN[C@H]1C2 < C=C(N)/C=[NH+]\C=C(\C)[O-] < CC(=O)C(C)NC=C=N ≈ C[C@]1(O)[C@@H]2C[C@@]1(N)C=N2 < C[C@]1(O)[C@H]2C=C(N)[C@@H]1N2
0, 14, 18, 84, 105, 105, 136